Isomers by computed energy, eV (electronic energies, gas phase; best shapes found; ±0.018 eV)

C=C(C)/C=C/S  0.00
C=C(C)CC=S  0.16
CC1=CC(S)C1  0.43
CC(C)=C[C]S  1.72